Computed reactions, easiest found (gas phase, no zero-point energy; reactants and products apart; closed-shell steps only; from a machine-learned potential, ±0.03 eV)

reaction, barrier, reaction energy (eV)
CCCC(C)(O)SNC >> C=C(O)CCC.CNS  2.43  1.06
CCCC(C)(O)SNC >> CC/C=C(\C)SNC.O  2.94  0.65
CCCC(C)(O)SNC >> C=C(CCC)SNC.O  2.96  0.70
CCCC(C)(O)SNC >> CCC.CNSC(C)=O  3.76  0.17
CCCC(C)(O)SNC >> C.CCCC(=O)SNC  3.77  0.06
CC(=O)O.OB(O)/C=C/CCl >> CC(=O)OC(CCl)CB(O)O  1.41  -0.57
CC(=O)O.OB(O)/C=C/CCl >> CC(=O)OC(CCCl)B(O)O  1.74  -0.57
CC(=O)O.OB(O)/C=C/CCl >> CC(O)(O)C(/C=C/Cl)B(O)O  1.86  0.08
CC(=O)O.OB(O)/C=C/CCl >> CC(O)(O)OB(O)/C=C/CCl  1.92  0.18
CC(=O)O.OB(O)/C=C/CCl >> C=C(O)OC(CCl)CB(O)O  2.11  0.56
CC(=O)O.OB(O)/C=C/CCl >> C[C@@H](O)O[C@@H](/C=C/Cl)B(O)O  2.72  0.75